Lowest calculated barriers found (gas phase, no zero-point energy; products apart; machine-learned potential, ±3 kJ/mol)

CC1(N)CC=CCCN1
* C=CCCC/N=C(\C)N, barrier 213 kJ/mol, ΔE +17 kJ/mol
* CC1=NCCC=CC1.N, barrier 232 kJ/mol, ΔE +37 kJ/mol
* CC(=N)C/C=C\CCN, barrier 240 kJ/mol, ΔE +29 kJ/mol
* CC1(N)CC=C[CH-]C[NH2+]1, barrier 262 kJ/mol, ΔE +204 kJ/mol
* C=CCCCNC(C)=N, barrier 262 kJ/mol, ΔE +12 kJ/mol
* CC1=CC=CCCN1.N, barrier 279 kJ/mol, ΔE +27 kJ/mol
* C.NC1=NCCC=CC1, barrier 352 kJ/mol, ΔE +19 kJ/mol

C[C@@](F)(Br)[C@@H](C=O)CO
* C=O.CC(F)(Br)/C=C/O, barrier 161 kJ/mol, ΔE +108 kJ/mol
* Br.C=C(F)C(C=O)CO, barrier 207 kJ/mol, ΔE +93 kJ/mol
* C[C@@](F)(Br)[C@@H]1CO[C@H]1O, barrier 208 kJ/mol, ΔE +33 kJ/mol
* CC(F)(Br)/C(=C/O)CO, barrier 217 kJ/mol, ΔE +14 kJ/mol
* C=C(Br)C(C=O)CO.F, barrier 260 kJ/mol, ΔE +61 kJ/mol
* C[C@](F)(C=O)[C@H](Br)CO, barrier 270 kJ/mol, ΔE -5 kJ/mol
* C[C@@H](F)[C@](Br)(C=O)CO, barrier 271 kJ/mol, ΔE -8 kJ/mol

C=CC(C)NCO
* C=CC(C)N.C=O, barrier 175 kJ/mol, ΔE +76 kJ/mol
* C/C=C/C.N=CO, barrier 197 kJ/mol, ΔE +5 kJ/mol
* C=CC(C)N=C.O, barrier 233 kJ/mol, ΔE +51 kJ/mol
* C[C@@H]1NCO[C@H]1C, barrier 236 kJ/mol, ΔE -52 kJ/mol
* CC1CCOCN1, barrier 292 kJ/mol, ΔE -56 kJ/mol